Calculated reactions, lowest barriers found (electronic energies, gas phase; reactants and products apart; closed-shell steps only; from a machine-learned potential)

**C=C/C=C/N(C=N)C(=C)C**
→ C#N.C=C/C=C/N=C(C)C: barrier 198 ± 3 kJ/mol   ΔE = +36 ± 3 kJ/mol
→ C=C=C.C=CC/C=N\C=N: barrier 360 ± 3 kJ/mol   ΔE = +186 ± 3 kJ/mol
**CO[C@H]1CC(Br)=C[C@H](N)S1**
→ COC(S)C/C(Br)=C\C=N: barrier 218 ± 3 kJ/mol   ΔE = +50 ± 3 kJ/mol
→ CO[C@H]1CC(Br)=[C-][C@H]([NH3+])S1: barrier 285 ± 3 kJ/mol   ΔE = +266 ± 3 kJ/mol
→ COC(S)CC(Br)=C=CN: barrier 299 ± 9 kJ/mol   ΔE = +117 ± 3 kJ/mol
→ CO[C@H]1C[C@@H](Br)[C@@H]2N[C@@H]2S1: barrier 334 ± 3 kJ/mol   ΔE = +59 ± 3 kJ/mol
→ Br.CO[C@H]1C=C=C[C@H](N)S1: barrier 348 ± 9 kJ/mol   ΔE = +235 ± 3 kJ/mol
**BC(=C)O.CNP(C)S**
→ BC(O)CSP(C)NC: barrier 210 ± 3 kJ/mol   ΔE = -45 ± 3 kJ/mol
→ [BH2-]=C([OH2+])CCNP(C)S: barrier 299 ± 3 kJ/mol   ΔE = +93 ± 3 kJ/mol
**C=C1NC/C(=N/C)O1**
→ C=C=NC/C(O)=N/C: barrier 260 ± 3 kJ/mol   ΔE = +67 ± 2 kJ/mol
→ C/N=C1/CNC(=O)C1: barrier 267 ± 2 kJ/mol   ΔE = -97 ± 2 kJ/mol
**C=C(O)C(=C)O.FC1[C-]2[S+]3NC213**
→ OC1=C(O)C[C@@]23NS[C@]2(C1)[C@H]3F: barrier 18 ± 4 kJ/mol   ΔE = -382 ± 4 kJ/mol
→ C/C(O)=C(/O)CN1[S+]2[C-]3C(F)C312: barrier 177 ± 4 kJ/mol   ΔE = -100 ± 4 kJ/mol
**CC(S)C(=O)CC=O**
→ C[C@H]1S[C@]1(O)CC=O: barrier 159 ± 2 kJ/mol   ΔE = +25 ± 2 kJ/mol
→ C[C@H]1S[C@H](O)CC1=O: barrier 163 ± 2 kJ/mol   ΔE = -46 ± 2 kJ/mol
→ CC(S)/C(O)=C\C=O: barrier 250 ± 2 kJ/mol   ΔE = +20 ± 2 kJ/mol
→ C/C(S)=C1/CC(O)O1: barrier 250 ± 2 kJ/mol   ΔE = +80 ± 2 kJ/mol
→ CC(S)C(=O)/C=C/O: barrier 258 ± 2 kJ/mol   ΔE = +14 ± 2 kJ/mol
→ C/C(S)=C(\O)CC=O: barrier 295 ± 2 kJ/mol   ΔE = +32 ± 2 kJ/mol